Calculated relative energies of isomers, eV (electronic energies, gas phase; best shapes found; machine-learned potential, ±0.02 eV)

C=C1/C(=C\F)NC1Cl < C=C1[C@H](Cl)N2[C@H](F)[C@@H]12 < C#CC(Cl)N/C=C/F < C[C@]12/C(=C\F)N1[C@@H]2Cl < C=C1C(CF)=[NH+][C-]1Cl < F[C@H]1CC2=C1N[C@@H]2Cl
0.00, 0.57, 0.59, 1.13, 1.56, 1.77

---

CCOB(N)[C@H]1CCC[C@@H]1C < CCOB(N)[C@H]1CCC[C@H]1C < C=C(C)C(CC)B(N)OCC
0.00, 0.06, 0.59